Loss of hydrogen chloride, calculated (gas phase, no zero-point energy; products apart; closed-shell steps only; ±0.6 kcal/mol)

barrier, reaction energy in kcal/mol
O=C(O)CCC(=O)CC(O)Cl → Cl.O=C(O)CCC(=O)/C=C/O: 44.9, 15.0
C=C=C1CC1Cl → C#CC1=CC1.Cl: 65.6, 30.5
PCCCSCCl → Cl.PC1CCSC1: 68.3, -2.4
CC(=O)CC(O)Cl → CC(=O)/C=C/O.Cl: 46.4, 17.7
CCC(CO)CCl → C=C(CC)CO.Cl: 61.1, 16.7
C[C@]1(Cl)C[C@H]2C[C@@H]1C2=O → C=C1C[C@H]2C[C@@H]1C2=O.Cl: 47.5, 22.0
CC1(Cl)CCCP1 → CC1=CCCP1.Cl: 45.3, 16.4
C=C=C(CCl)C(O)OC → C#CC(=C)C(O)OC.Cl: 53.5, 18.5
ClC1C=NNC1 → Cl.c1cn[nH]c1: 33.9, -11.8
C#C[C@H]1C[C@@](Cl)(Br)OCO1 → C#CC1C=C(Br)OCO1.Cl: 38.5, 17.1
C[C@]1(Cl)C[C@H]2C[C@@H]1C2=O → CC1=C[C@H]2C[C@@H]1C2=O.Cl: 49.9, 26.3
C=C(Cl)C(C)=C=S → C#CC(C)=C=S.Cl: 60.3, 32.6
CC/C(C)=C/C(C)Cl → C=C/C=C(\C)CC.Cl: 43.8, 17.0
CC(=O)[C@H](C)[C@H](C)Cl → C/C=C(/C)C(C)=O.Cl: 56.7, 19.1
CN(C)CC(=O)CC(O)Cl → CN(C)CC(=O)CC=O.Cl: 39.7, 15.1
CC(=O)CC(O)CCl → C=C(O)CC(C)=O.Cl: 63.5, 15.2
CP(C)CC(=O)CC(O)Cl → CP(C)CC(=O)CC=O.Cl: 39.0, 15.6
O=C(CC(O)CCl)CC(F)(F)F → C=C(O)CC(=O)CC(F)(F)F.Cl: 66.7, 15.4